Computed activation energies (gas phase, no zero-point energy; relative to separate molecules; closed-shell steps only; machine-learned potential)

CC1=CC(F)(F)CC1

| product | barrier (kcal/mol) | kind |
|---|---|---|
| CC1=CCC(F)=C1.F | 60 ± 1 | loss of hydrogen fluoride |
| CC1(F)C=C(F)CC1 | 61 ± 1 | [1,3] shift of a group |
| C[C@]12CC[C@@]1(F)[C@H]2F | 68 ± 1 |  |
| CC1=C=C(F)CC1.F | 77 ± 1 | loss of hydrogen fluoride |

CCS/C(F)=C1\CN1C

| product | barrier (kcal/mol) | kind |
|---|---|---|
| CCSC1(F)C/C1=N/C | 34 ± 2 | [1,3] shift of a group |
| C=C([N-]C)/C(F)=[S+]/CC | 35 ± 2 | ring opening |
| C=C.CN1CC1C(F)=S | 41 ± 1 | loss of ethylene |
| CCS/C(F)=C\C=N\C | 64 ± 1 |  |
| C=C.CN1C/C1=C(/F)S | 75 ± 1 | loss of ethylene |

C=C/N=N/C(C)(C)CF

| product | barrier (kcal/mol) | kind |
|---|---|---|
| CC(C)(CF)N1CC=N1 | 38 ± 1 | ring closure (ring of 4) |
| C=C=NNC(C)(C)CF | 68 ± 1 | [1,3] hydrogen shift |
| CC(C)=N/N=C\CCF | 72 ± 2 | [1,5] shift of a group |
| C=C/N=N/CC(C)(C)F | 78 ± 1 |  |
| C/C=N/N1CC1(C)CF | 94 ± 1 |  |
| C/C=N/N1C(F)C1(C)C | 95 ± 1 |  |

C=C(OC)C1(C(=O)O)CO1

| product | barrier (kcal/mol) | kind |
|---|---|---|
| CO/C(C)=C1/CO1.O=C=O | 38 ± 1 | loss of carbon dioxide |
| C=C(OC)C(C=O)C(=O)O | 54 ± 2 |  |
| C=C(OC)C1CO1.O=C=O | 78 ± 1 | loss of carbon dioxide |

CC/C(C)=C(/C)CC(C)N

| product | barrier (kcal/mol) | kind |
|---|---|---|
| CC[C@]1(C)N[C@H](C)C[C@@H]1C | 80 ± 2 |  |
| C.CC/C(C)=C(/C)CC=N | 88 ± 2 | loss of methane |
| CC=N.CCC(C)=C(C)C | 101 ± 1 |  |

C/N=C1\C=CC1OC

| product | barrier (kcal/mol) | kind |
|---|---|---|
| CN=C=C/C=C/OC | 31 ± 1 | ring opening |
| C/N=C1/C=CC1.C=O | 52 ± 1 | loss of formaldehyde |
| C=NC1=CCC1OC | 85 ± 1 | [1,5] hydrogen shift |
| CNC1=CC=C1OC | 87 ± 1 | [1,5] hydrogen shift |

CC[C@](C)(F)[C@@H](Cl)NC

| product | barrier (kcal/mol) | kind |
|---|---|---|
| CCC(C)(F)/C=N/C.Cl | 22 ± 1 | loss of hydrogen chloride |

N#CC12[CH-][S+]1N2

| product | barrier (kcal/mol) | kind |
|---|---|---|
| N#CC(=N)C=S | 26 ± 2 |  |
| [C]1N2[C@H]3SN[C@]132 | 84 ± 1 |  |

[BH3-][O+]=S(=O)(Cl)CBr

| product | barrier (kcal/mol) | kind |
|---|---|---|
| BOS(=O)Cl.CBr | 47 ± 1 | loss of bromomethane |
| OS1(Cl)(CBr)=[O+][BH2-]1 | 65 ± 1 |  |

C/C=C/N=C(/C)Br

| product | barrier (kcal/mol) | kind |
|---|---|---|
| Br.C=C=N/C=C/C | 39 ± 1 | loss of hydrogen bromide |
| C[C@H]1C=N[C@@]1(C)Br | 50 ± 1 | ring closure (ring of 4) |
| C=C(Br)N/C=C/C | 72 ± 1 | [1,3] hydrogen shift |
| C/C=C/N=C\CBr | 83 ± 2 |  |
| C=C/C=N/C(C)Br | 90 ± 1 | [1,5] hydrogen shift |
| CBr.[C-]#[N+]/C=C/C | 93 ± 1 | loss of bromomethane |

CC(CF)N=O.CNC(=N)C=O

| product | barrier (kcal/mol) | kind |
|---|---|---|
| CC(CF)N(O)N(C)C(=N)C=O | 52 ± 2 | addition |
| CNC(=N)[C@H](O)[C@@H](F)[C@H](C)N=O | 85 ± 1 | addition |

CC(N)C(=O)C1=CC1

| product | barrier (kcal/mol) | kind |
|---|---|---|
| C=CC(=O)C1=CC1.N | 68 ± 1 | loss of ammonia |
| N[C@H]1C[C@@H]2C[C@H]2C1=O | 104 ± 1 |  |